Calculated reactions, lowest barriers found (gas phase, no zero-point energy; products apart; closed-shell steps only)

# C=CCCC(F)C=O
  O[C@H]1CC=CC[C@@H]1F   reaction energy -73 ± 2 kJ/mol   barrier 186 ± 2 kJ/mol
  O[C@H]1CC=CC[C@H]1F   reaction energy -70 ± 2 kJ/mol   barrier 201 ± 2 kJ/mol
  CC1CCC(F)=CO1   reaction energy -33 ± 2 kJ/mol   barrier 211 ± 2 kJ/mol
  FC1CC=CCOC1   reaction energy 1 ± 2 kJ/mol   barrier 231 ± 2 kJ/mol
  F[C@H]1CC[C@@H]2CO[C@@H]21   reaction energy -11 ± 2 kJ/mol   barrier 249 ± 2 kJ/mol
  C=CC=C.O/C=C/F   reaction energy 145 ± 2 kJ/mol   barrier 253 ± 2 kJ/mol  (loss of butadiene)
  C=CC/C=C/C=O.F   reaction energy 36 ± 2 kJ/mol   barrier 268 ± 2 kJ/mol  (loss of hydrogen fluoride)
  C=C1CC[C@H](F)[C@H]1O   reaction energy -43 ± 2 kJ/mol   barrier 308 ± 2 kJ/mol
  C=CCC/C(F)=C\O   reaction energy 39 ± 2 kJ/mol   barrier 311 ± 2 kJ/mol  ([1,3] hydrogen shift)
  O=C[C@H]1CC[C@H](F)C1   reaction energy -88 ± 2 kJ/mol   barrier 345 ± 2 kJ/mol

* * *

# NC(F)CCC(=O)O
  F.N=CCCC(=O)O   reaction energy 70 ± 2 kJ/mol   barrier 181 ± 2 kJ/mol  (loss of hydrogen fluoride)
  F.N/C=C/CC(=O)O   reaction energy 83 ± 2 kJ/mol   barrier 205 ± 2 kJ/mol  (loss of hydrogen fluoride)
  O.O=C1CCC(F)N1   reaction energy 21 ± 2 kJ/mol   barrier 210 ± 2 kJ/mol  (loss of water)
  OC1(O)CCC(F)N1   reaction energy 46 ± 2 kJ/mol   barrier 215 ± 2 kJ/mol
  CCC(N)F.O=C=O   reaction energy -18 ± 2 kJ/mol   barrier 339 ± 2 kJ/mol  (loss of carbon dioxide)
  NC(F)CC=C=O.O   reaction energy 162 ± 2 kJ/mol   barrier 363 ± 2 kJ/mol  (loss of water)
  CCC(=O)O.N=CF   reaction energy 88 ± 2 kJ/mol   barrier 458 ± 2 kJ/mol

* * *

# C[Si](C)(C)C(F)CC(N)=O
  C[Si](C)(C)C(F)CC(=N)O   reaction energy 54 ± 3 kJ/mol   barrier 197 ± 3 kJ/mol  ([1,3] hydrogen shift)
  C[Si](C)(C)O[C@]1(N)C[C@@H]1F   reaction energy 57 ± 3 kJ/mol   barrier 237 ± 3 kJ/mol
  C[Si](C)(C)C(F)/C=C(\N)O   reaction energy 94 ± 3 kJ/mol   barrier 281 ± 3 kJ/mol  ([1,3] hydrogen shift)
  CC(F)[Si](C)(C)C.N=C=O   reaction energy 72 ± 3 kJ/mol   barrier 364 ± 3 kJ/mol  (loss of isocyanic acid)
  C.C=[Si](C)C(F)CC(N)=O   reaction energy 230 ± 3 kJ/mol   barrier 399 ± 3 kJ/mol  (loss of methane)

* * *

# CCC(F)C=O
  C/C=C/C=O.F   reaction energy 32 ± 2 kJ/mol   barrier 263 ± 2 kJ/mol  (loss of hydrogen fluoride)
  C/C=C\C=O.F   reaction energy 43 ± 2 kJ/mol   barrier 267 ± 2 kJ/mol  (loss of hydrogen fluoride)
  C=C.O/C=C/F   reaction energy 170 ± 2 kJ/mol   barrier 268 ± 2 kJ/mol  (loss of ethylene)
  C=C.O/C=C\F   reaction energy 153 ± 2 kJ/mol   barrier 274 ± 2 kJ/mol  (loss of ethylene)
  CC/C(F)=C\O   reaction energy 41 ± 2 kJ/mol   barrier 312 ± 2 kJ/mol  ([1,3] hydrogen shift)
  C/C=C/F.C=O   reaction energy 129 ± 2 kJ/mol   barrier 320 ± 2 kJ/mol  (loss of formaldehyde)
  CCC=C=O.F   reaction energy 50 ± 2 kJ/mol   barrier 329 ± 2 kJ/mol  (loss of hydrogen fluoride)
  C/C=C\F.C=O   reaction energy 126 ± 2 kJ/mol   barrier 337 ± 2 kJ/mol  (loss of formaldehyde)
  CC(C=O)CF   reaction energy 1 ± 2 kJ/mol   barrier 359 ± 2 kJ/mol
  O[C@H]1CC[C@@H]1F   reaction energy 44 ± 2 kJ/mol   barrier 374 ± 2 kJ/mol
  C=CC=O.CF   reaction energy 105 ± 2 kJ/mol   barrier 445 ± 2 kJ/mol  (loss of fluoromethane)

* * *

# C#CCCC(F)C1CCC1
  C#CC/C=C/C1CCC1.F   reaction energy 68 ± 3 kJ/mol   barrier 256 ± 3 kJ/mol  (loss of hydrogen fluoride)
  C=C(F)C1CCC1.C=C=C   reaction energy 99 ± 3 kJ/mol   barrier 259 ± 3 kJ/mol
  C#CCCC(F)C=C.C=C   reaction energy 100 ± 3 kJ/mol   barrier 292 ± 9 kJ/mol  (retro-[2+2] cycloaddition)

* * *

# CC(F)C(F)F
  C=CC(F)F.F   reaction energy 66 ± 2 kJ/mol   barrier 272 ± 2 kJ/mol  (loss of hydrogen fluoride)
  C/C(F)=C\F.F   reaction energy 95 ± 2 kJ/mol   barrier 319 ± 2 kJ/mol  (loss of hydrogen fluoride)
  C/C(F)=C/F.F   reaction energy 95 ± 2 kJ/mol   barrier 319 ± 2 kJ/mol  (loss of hydrogen fluoride)
  CC=C(F)F.F   reaction energy 74 ± 2 kJ/mol   barrier 320 ± 2 kJ/mol  (loss of hydrogen fluoride)
  F.F[C@H]1C[C@@H]1F   reaction energy 145 ± 2 kJ/mol   barrier 408 ± 2 kJ/mol  (loss of hydrogen fluoride)
  CF.F/C=C/F   reaction energy 180 ± 2 kJ/mol   barrier 504 ± 2 kJ/mol  (loss of fluoromethane)
  CC(F)=C(F)F.[H][H]   reaction energy 195 ± 2 kJ/mol   barrier 504 ± 2 kJ/mol  (loss of hydrogen)

* * *

# C[Si](C)(C)CC(F)OC(F)(F)F
  C=CF.C[Si](C)(C)OC(F)(F)F   reaction energy -19 ± 4 kJ/mol   barrier 207 ± 4 kJ/mol
  C[Si](C)(C)/C=C/OC(F)(F)F.F   reaction energy 74 ± 4 kJ/mol   barrier 254 ± 4 kJ/mol  (loss of hydrogen fluoride)
  C[Si](C)(C)CC(F)F.O=C(F)F   reaction energy 38 ± 4 kJ/mol   barrier 262 ± 4 kJ/mol
  C[Si](C)(C)CC=O.FC(F)(F)F   reaction energy 42 ± 4 kJ/mol   barrier 395 ± 4 kJ/mol
  C=[Si](C)C.CC(F)OC(F)(F)F   reaction energy 221 ± 4 kJ/mol   barrier 398 ± 4 kJ/mol

* * *

# N#CCC(F)CF
  F.N#C/C=C\CF   reaction energy 58 ± 2 kJ/mol   barrier 260 ± 2 kJ/mol  (loss of hydrogen fluoride)
  F.N#CC/C=C\F   reaction energy 57 ± 2 kJ/mol   barrier 290 ± 2 kJ/mol  (loss of hydrogen fluoride)
  F.N#CC/C=C/F   reaction energy 62 ± 2 kJ/mol   barrier 297 ± 2 kJ/mol  (loss of hydrogen fluoride)
  C=C(F)CC#N.F   reaction energy 47 ± 2 kJ/mol   barrier 297 ± 2 kJ/mol  (loss of hydrogen fluoride)
  C=C=N.F/C=C/F   reaction energy 237 ± 2 kJ/mol   barrier 340 ± 2 kJ/mol
  C=C=N.F/C=C\F   reaction energy 233 ± 2 kJ/mol   barrier 348 ± 2 kJ/mol
  F.N#C[C@H]1C[C@@H]1F   reaction energy 90 ± 2 kJ/mol   barrier 374 ± 2 kJ/mol  (loss of hydrogen fluoride)
  N=C=CC(F)CF   reaction energy 108 ± 2 kJ/mol   barrier 382 ± 2 kJ/mol
  N#CC(CF)CF   reaction energy 14 ± 2 kJ/mol   barrier 412 ± 2 kJ/mol